Computed reactions and barriers (gas phase, no zero-point energy; products apart; machine-learned potential)

Fc1ccc(C[CH:1]([OH:2])[CH2:3]C#[CH:4])cc1>>C(=[CH2:3])=[CH2:4].Fc1ccc(C[CH:1]=[O:2])cc1
broken C1–C3, O2–H5; formed C4–H5
ΔE 72 ± 4 kJ/mol, activation energy 198 ± 4 kJ/mol

C#C[CH2:3][CH:1](Cc1ccc(F)cc1)[OH:2]>>C#C[CH3:3].Fc1ccc(C[CH:1]=[O:2])cc1
broken C1–C3, O2–H4; formed C3–H4
ΔE 66 ± 4 kJ/mol, activation energy 381 ± 4 kJ/mol

C#CC[CH:1]([CH2:2]c1ccc(F)cc1)[OH:3]>>C#CC[CH:1]=[O:3].Fc1ccc([CH3:2])cc1
broken C1–C2, O3–H4; formed C2–H4
ΔE 74 ± 4 kJ/mol, activation energy 385 ± 4 kJ/mol

CC=[C:1]=C(CCN)N[CH3:2]>>C/C=[CH:1]/[C-](CCN)[NH+]=[CH2:2]
broken C2–H3; formed C1–H3
ΔE 33 ± 3 kJ/mol, activation energy 156 ± 3 kJ/mol

CC=[C:1]=C(NC)[CH2:2][CH2:3][NH2:4]>>C/C=[CH:1]/C(NC)=[CH2:2].[CH2:3]=[NH:4]
broken C2–C3, N4–H5; formed C1–H5
ΔE 24 ± 3 kJ/mol, activation energy 176 ± 3 kJ/mol

C[CH2:1][S:2][N:3]=C=[C:4](C)C>>C[CH:1]=[S:2].C[CH:4](C)C#[N:3]
broken C1–H5, S2–N3; formed C4–H5
ΔE -52 ± 2 kJ/mol, activation energy 102 ± 3 kJ/mol

CC(C)=[C:4]=N[S:3][CH2:2][CH3:1]>>CC(C)=[CH:4]N=[S:3].[CH2:1]=[CH2:2]
broken C1–H5, C2–S3; formed C4–H5
ΔE 118 ± 9 kJ/mol, activation energy 224 ± 2 kJ/mol